Computed reactions, easiest found (gas phase, electronic energies; products apart; closed-shell steps only; machine-learned potential)

Reactant: CO/C(=C/O)C(=O)Cl
Product: CO/C(C=O)=C(/O)Cl
Reaction energy: +32 ± 2 kJ/mol
Barrier: 39 ± 2 kJ/mol

Reactant: CO/C(=C/O)C(=O)Cl
Product: COC(=C=O)C=O.Cl
Reaction energy: +124 ± 2 kJ/mol
Barrier: 115 ± 2 kJ/mol

Reactant: CO/C(=C/O)C(=O)Cl
Product: COC(C=O)C(=O)Cl
Reaction energy: +16 ± 2 kJ/mol
Barrier: 280 ± 2 kJ/mol

Reactant: CO/C(=C/O)C(=O)Cl
Product: CO[C@]1(Cl)C(=O)[C@H]1O
Reaction energy: +190 ± 2 kJ/mol
Barrier: 313 ± 3 kJ/mol

Reactant: CO/C(=C/O)C(=O)Cl
Product: C=O.OC=C=C(O)Cl
Reaction energy: +208 ± 2 kJ/mol
Barrier: 358 ± 2 kJ/mol

Reactant: CSc1cc(N=O)co1
Product: O=NC1=CC2(CS2)OC1
Reaction energy: +58 ± 3 kJ/mol
Barrier: 326 ± 3 kJ/mol

Reactant: C=CC(=C)C(C)COC
Product: COCC(C)C1=CCC1
Reaction energy: +37 ± 2 kJ/mol
Barrier: 191 ± 2 kJ/mol

Reactant: C=CC(=C)C(C)COC
Product: C=C[C@]1(C)C[C@@H]1COC
Reaction energy: +34 ± 2 kJ/mol
Barrier: 328 ± 9 kJ/mol

Reactant: C=CC(=C)C(C)COC
Product: C=C[C@]1(C)COC[C@H]1C
Reaction energy: -69 ± 2 kJ/mol
Barrier: 393 ± 2 kJ/mol